Calculated reaction energies (gas phase, no zero-point energy; reactants and products apart; closed-shell steps only; ±0.7 kcal/mol)

NCCC(=O)S.O=C=C1CNO1
* NC/C=C(\S)OC(=O)C1CNO1, ΔE = -27 kcal/mol
* NC/C=C(\S)OC1(C=O)CNO1, ΔE = -18 kcal/mol

C1CNCNC1
* C=NCCCN, ΔE = 12 kcal/mol
* [CH-]1CNC[NH2+]C1, ΔE = 69 kcal/mol
* C=CCNCN, ΔE = 15 kcal/mol
* C=CNC[NH2+][CH2-], ΔE = 76 kcal/mol

C=C1OCC(N)CC=C1F
* C=C(N)C/C=C(/F)C(C)=O, ΔE = -8 kcal/mol
* C=CC(F)C(=C)O/C=C/N, ΔE = 20 kcal/mol
* C=CC(F)C(=C)OCC=N, ΔE = 17 kcal/mol
* FC1=C2CNC(CC1)CO2, ΔE = 19 kcal/mol
* N[C@H]1C=C[C@@]2(F)C[C@H]2OC1, ΔE = 13 kcal/mol
* C[C@]12N[C@H](CC=C1F)CO2, ΔE = -17 kcal/mol
* C=C([OH+][CH2-])/C(F)=C\CC=N, ΔE = 92 kcal/mol

CC(=S)/C(N)=C/C=N
* CC(=S)C(=N)/C=C\N, ΔE = 3 kcal/mol

BrC1=NC=NC1.C/C(CN)=N\O
* C/C(CN)=[N+](\[O-])C1N=C(Br)CN1, ΔE = -4 kcal/mol

CC1=CCNOC(CO)C1
* CC(=C/C[NH2+][O-])/C=C/CO, ΔE = 30 kcal/mol
* C/C(=C/CNO)C/C=C\O, ΔE = 10 kcal/mol
* CC1=C[C@H](N)O[C@H](CO)C1, ΔE = -43 kcal/mol
* C=N.CC1=COC(CO)C1, ΔE = -12 kcal/mol